Computed reactions and their energies (electronic energies, gas phase; relative to separate molecules; from a machine-learned potential, ±3 kJ/mol)

reactant: CS/[CH:2]=C1\[CH2:3][O:4]1.C[P:1]1CC2NN21
product: CS[CH:2]1C(=[CH2:3])[O:4][P:1]12(C)CC1NN12
bonds: broken C3-O4; formed P1-C2, P1-O4
reaction energy: -216 kJ/mol

reactant: C=[C:3]=CC(Cl)=[NH:4].CC(=O)N[CH:1]=[S:2]
product: C=[C:3]1C=C(Cl)[NH:4][CH:1](NC(C)=O)[S:2]1
bonds: formed C1-N4, S2-C3
reaction energy: -174 kJ/mol

reactant: C=C=C[C:3](Cl)=[NH:4].CC(=O)[NH:1]C=[S:2]
product: C=C=C[CH:3](Cl)[NH:4][S:2]/C=[N:1]\C(C)=O
bonds: broken N1-H5; formed S2-N4, H5-C3
reaction energy: +29 kJ/mol

reactant: OC[B:1]1N=C(Cl)O[CH:3]([F:4])[CH2:2]1
product: OC[B:1](/N=C(/Cl)O[CH:3]=[CH2:2])[F:4]
bonds: broken B1-C2, C3-F4; formed B1-F4
reaction energy: -79 kJ/mol

reactant: FC1C[B:2](C[OH:1])[N:3]=C(Cl)O1
product: FC1C[B-:2]2(C[O:1]2)[NH+:3]=C(Cl)O1
bonds: broken O1-H4; formed O1-B2, N3-H4
reaction energy: +13 kJ/mol

reactant: FC1OC(Cl)=N[B:2](C[OH:1])[CH2:3]1
product: FC(O/C(Cl)=N\[B:2]1C[O:1]1)[CH3:3]
bonds: broken O1-H4, B2-C3; formed O1-B2, C3-H4
reaction energy: +9 kJ/mol

reactant: OCB1C[CH:1]([F:2])[O:3][C:4](Cl)=N1
product: OCB(C[CH:1]=[O:3])/N=[C:4](\Cl)[F:2]
bonds: broken C1-F2, O3-C4; formed F2-C4
reaction energy: +32 kJ/mol

reactant: OCB1C[CH:1](F)[O:2][C:3](Cl)=N1
product: OCB(C[C:1](F)=[O:2])/N=[CH:3]\Cl
bonds: broken C1-H4, O2-C3; formed C3-H4
reaction energy: -42 kJ/mol